Isomers, calculated energies in kcal/mol (gas phase, no zero-point energy; best shapes found; machine-learned potential, ±0.4 kcal/mol)

isomer,energy
O=C=CC(=O)/C=C/CO,0.0
O=C=C/C(O)=C\C=C\O,8.3
O=C=C=C(O)/C=C/CO,17.0
O=C=C1C(=O)C1CCO,30.3
O=C=C=C(O)CC1CO1,31.3